Calculated relative energies of isomers, kcal/mol (electronic energies, gas phase; best shapes found; ±0.6 kcal/mol)

| isomer | energy |
|---|---|
| CCS/C(=C(\C)N)C1CC1 | 0.0 |
| CCSC(C(C)=N)C1CC1 | 0.7 |
| C=C(N)C(SCC)C1CC1 | 4.0 |

---

| isomer | energy |
|---|---|
| C=C/C(CN)=C(\C)F | 0.0 |
| CC1(F)CC=C1CN | 6.0 |
| CC1=C(CN)C(F)C1 | 6.3 |

---

| isomer | energy |
|---|---|
| CC1=C(C)C(C)(O)CC1 | 0.0 |
| C/C=C(\C)CCC(C)=O | 8.6 |
| CC/C(C)=C(/C)C(C)=O | 8.7 |
| C[C@H]1CC[C@]2(C)O[C@]12C | 9.3 |

---

| isomer | energy |
|---|---|
| C=C(/C=N/O)CO | 0.0 |
| OC[C@]12CN1[C@H]2O | 7.1 |
| [O-][N+]1=CC(CO)C1 | 18.2 |
| OCC1=CN(O)C1 | 28.0 |

---

| isomer | energy |
|---|---|
| NC/[NH+]=C/c1cccs1 | 0.0 |
| [NH2+]=CN/C=C1\CC=CS1 | 10.2 |
| [NH3+]C/N=C/c1cccs1 | 11.0 |
| C1=CC2[NH2+]CNC=C2S1 | 24.5 |

---

| isomer | energy |
|---|---|
| CC(C)=NC(C)NN | 0.0 |
| C=C(C)NC(C)NN | 2.9 |
| C=C(C)[N-]C(C)[NH2+]N | 43.9 |

---

| isomer | energy |
|---|---|
| C[C@@H]1C(=O)CC[C@@H]1N | 0.0 |
| C=C1OC[C@H](N)[C@@H]1C | 19.6 |
| C/C=C(\C)OCC=N | 34.9 |
| C=C=C(C)C(N)CO | 44.4 |

---

| isomer | energy |
|---|---|
| CC1=C(O)C[Si](C)(O)O1 | 0.0 |
| CC(=C=O)O[Si](C)(C)O | 17.9 |
| C=C=C(O)C[Si](C)(O)O | 19.9 |
| C=C(O)C(C)O[Si](C)=O | 31.3 |
| C/C(O)=C(/C)O[Si](C)=O | 32.1 |

---

| isomer | energy |
|---|---|
| CC(=P)C1=CCCC1 | 0.0 |
| C/C(P)=C1\C=CCC1 | 2.1 |
| CC(P)C1=CC=CC1 | 3.0 |
| C[C@H]1P[C@@]12C=CCC2 | 3.1 |
| C=C(P)C1=CCCC1 | 4.0 |
| CC(=P)C1C=CCC1 | 6.6 |

---

| isomer | energy |
|---|---|
| C/N=C(\Cl)CNC | 0.0 |
| CN/C=C(\Cl)NC | 4.8 |
| CN[C]C(Cl)NC | 31.4 |